Calculated reactions, lowest barriers found (gas phase, electronic energies; reactants and products apart; closed-shell steps only)

reaction, barrier, reaction energy (kcal/mol)
COC1=C(O)OC(C)CO1>>C[C@H]1COC(=O)[C@@](C)(O)O1  41 ± 2  -37 ± 1
COC1=C(O)OC(C)CO1>>COC(=C=O)OCC(C)O  55 ± 1  23 ± 1
COC1=C(O)OC(C)CO1>>C[C@H]1COC(=O)[C@](C)(O)O1  72 ± 2  -39 ± 1
C=C(OCO)/C(C)=C(\C)S>>C=O.CC(=O)/C(C)=C(\C)S  32 ± 1  3 ± 1
C=C(OCO)/C(C)=C(\C)S>>C=C(O)/C(C)=C(\C)S.C=O  48 ± 1  14 ± 1
C=C(OCO)/C(C)=C(\C)S>>C=O.C[C@H](S)[C@]1(C)CC1=O  67 ± 1  29 ± 1
C=C(OCO)/C(C)=C(\C)S>>C=C(OCO)[C@]1(C)C[C@@H]1S  78 ± 1  9 ± 1
C=C(OCO)/C(C)=C(\C)S>>C/C(S)=C(/C)C1COCO1  80 ± 1  -4 ± 1
C=C(OCO)/C(C)=C(\C)S>>C#C/C(C)=C(\C)S.OCO  81 ± 1  26 ± 1
CCC(C)(C)C(=O)S>>CCC(C)(C)C(O)=S  30 ± 1  2 ± 1
CCC(C)(C)C(=O)S>>CCC(C)C.O=C=S  72 ± 1  -5 ± 1
CCC(C)(C)C(=O)S>>CC[C@]1(C)C[C@@]1(O)S  86 ± 2  28 ± 1
CCC(C)(C)C(=O)S>>CCC(=O)C(C)(C)S  100 ± 1  5 ± 1
C=C=C/N=C\O.O=c1[nH][nH]nc1Cl>>C/C(=C\N=C/O)[NH+]1N=C([O-])C(Cl)=N1  31 ± 1  -15 ± 1
COCCC#CN>>N[C]C1CCOC1  57 ± 1  -1 ± 1
COCCC#CN>>C=C=C(N)COC  72 ± 1  -3 ± 1
COCCC#CN>>COCCC=C=N  73 ± 1  -11 ± 1
COCCC#CN>>[NH3+]/[C-]=C1/CCOC1  79 ± 1  28 ± 1
COCCC#CN>>C=C=C(C)N.C=O  88 ± 1  5 ± 1
COCCC#CN>>COCC=C=C=N.[H][H]  89 ± 1  38 ± 1
C/C=C(/CNO)C1SCS1>>C=C/C(=C/SCS)CNO  45 ± 1  2 ± 1
C/C=C(/CNO)C1SCS1>>C/C=C(\[CH-][S+]1CS1)CNO  46 ± 2  25 ± 1
C/C=C(/CNO)C1SCS1>>C/C=C(\C=S)CNO.C=S  46 ± 2  25 ± 1
C/C=C(/CNO)C1SCS1>>[CH2-][S+]1SC1/C(=C\C)CNO  49 ± 2  30 ± 1